Reactions found by calculation (electronic energies, gas phase; relative to the pair in contact; ±0.4 kcal/mol)

reactant: F[C:1]1=C[CH2:2]1.[NH2+]=[CH2:3]
product: N[CH2:3]/[C:1](F)=C\[CH2+:2]
bonds: broken C1-C2; formed C1-C3
barrier: 9.5 kcal/mol
reaction energy: -39.5 kcal/mol

reactant: FC1=[CH:1][CH2:2]1.[CH2:3]=[NH2+:4]
product: FC1=[CH:2][CH:1]1[NH2+:4][CH3:3]
bonds: broken C2-H5; formed C1-N4, H5-C3
barrier: 11.6 kcal/mol
reaction energy: -26.1 kcal/mol